Computed activation energies (gas phase, electronic energies; relative to separate molecules; closed-shell steps only; ±0.6 kcal/mol)

C=CC(C)(O)C(=O)C#N
* C/C(O)=C/CN=C=C=O, Ea = 48 kcal/mol  ([3,3] sigmatropic shift)
* C#N.C=CC(C)=O.[C-]#[O+], Ea = 51 kcal/mol
* C=C[C@@]1(C)O[C@@]1(O)C#N, Ea = 58 kcal/mol
* C#C.C/C(O)=C(\O)C#N, Ea = 65 kcal/mol  (loss of acetylene)
* C=CC1(C)OC(=N)C1=O, Ea = 77 kcal/mol
* C.C=CC(=O)C(=O)C#N, Ea = 93 kcal/mol  (loss of methane)


O=C1C=CC(=O)O1.Oc1ccccc1
* O=C1OC(=O)[C@@H]2[C@H]1[C@H]1C=C[C@]2(O)C=C1, Ea = 23 kcal/mol  ([4+2] cycloaddition)
* O=C1OC(=O)[C@@H]2[C@H]1[C@@H]1C=C[C@H]2C(O)=C1, Ea = 27 kcal/mol  ([4+2] cycloaddition)
* O=C1C[C@@H]([C@H]2C=CC=CC2=O)C(=O)O1, Ea = 32 kcal/mol  (addition)
* O=C1C=C[C@@]2(O1)O[C@@H]1C=C[C@H]2C(O)=C1, Ea = 46 kcal/mol  ([4+2] cycloaddition)


C=[N+]=[N-].Cc1ccc(C2=CC(=O)OC2=O)cc1
* CC1=C[C@@H]2CN=N[C@]2(C2=CC(=O)OC2=O)C=C1, Ea = 20 kcal/mol  ([3+2] cycloaddition)
* CC1=CC=C(C2=CC(=O)OC2=O)[C@@H]2N=NC[C@H]12, Ea = 23 kcal/mol  ([3+2] cycloaddition)


O=C1CCC(O)C=C1Br
* O=C1CC[C@@H]2O[C@@H]2[C@H]1Br, Ea = 71 kcal/mol
* O.O=C1CCC=C=C1Br, Ea = 78 kcal/mol  (loss of water)
* OC1=C(Br)[C@@H]2O[C@@H]2CC1, Ea = 81 kcal/mol
* OC1=CC(Br)=C(O)CC1, Ea = 83 kcal/mol  ([1,5] hydrogen shift)
* C=C(Br)C(=O)CCC=O, Ea = 88 kcal/mol
* Br.O=C1C#CC(O)CC1, Ea = 91 kcal/mol  (loss of hydrogen bromide)
* CCC(=O)/C(Br)=C\C=O, Ea = 95 kcal/mol


COC(C)CS.O=C1SC2C=C12
* CO[C@@H](CS)C[C@@H]1C2=C(O)S[C@@H]21, Ea = 72 kcal/mol  (addition)


NC1=CC(=O)OC1=O.Oc1ccccc1
* N[C@@]12C(=O)OC(=O)[C@@H]1[C@]1(O)C=C[C@H]2C=C1, Ea = 35 kcal/mol  ([4+2] cycloaddition)
* N[C@@]1([C@@H]2C=CC=CC2=O)CC(=O)OC1=O, Ea = 36 kcal/mol  (addition)
* N[C@@]12C(=O)OC(=O)[C@@H]1[C@@H]1C=C[C@H]2C=C1O, Ea = 38 kcal/mol  ([4+2] cycloaddition)
* N=C1C(=O)OC(=O)[C@@H]1[C@@H]1CC=CC=C1O, Ea = 49 kcal/mol  (addition)
* N=C1C(=O)OC(=O)[C@@H]1[C@H]1C=CC=C(O)C1, Ea = 57 kcal/mol  (addition)